Calculated reactions and barriers (gas phase, no zero-point energy; products apart; ±1.9 kJ/mol)

COC(=O)/[CH:1]=C/[O:2][CH:3](O)C=[CH2:4] → COC(=O)[CH:1](C=[O:2])[CH2:4]/C=[CH:3]/O ([3,3] sigmatropic shift): broken O2–C3; formed C1–C4; barrier 139 kJ/mol; ΔE -34 kJ/mol

C=C[CH:2]([O:1]/C=C/C(=O)OC)[OH:3] → C=C[CH:2]=[O:3].COC(=O)/C=C/[OH:1] (fragmentation): broken O1–C2, O3–H4; formed O1–H4; barrier 184 kJ/mol; ΔE 36 kJ/mol